Computed reactions, easiest found (gas phase, electronic energies; relative to separate molecules)

product, barrier, reaction energy (kcal/mol)

# CC(=O)Cc1ccc[nH]1.O=CO
CC(=O)CC1(OC=O)CC=CN1	32 ± 1	6 ± 1  (addition)
CC(=O)CC1=CCC(OC=O)N1	32 ± 1	4 ± 1  (addition)
C=C(Cc1ccc[nH]1)OC(O)O	38 ± 1	13 ± 1  (addition)
CC(=O)/C=C1/NC=CC1C(O)O	40 ± 1	11 ± 1  (addition)
CC(=O)CC1=CC(C(O)O)C=N1	47 ± 1	16 ± 1  (addition)
# C#[N+][O-].CN(C)c1ccc[nH]1
CN(C)C1=NC(/C=N\O)C=C1	11 ± 1	-30 ± 1  (addition)
C[N+](C)(/C=N\[O-])c1ccc[nH]1	14 ± 1	-1 ± 1  (addition)
# C#[N+][O-].CSc1ccc[nH]1
CS[C@]12NC=C[C@H]1C=NO2	18 ± 1	-26 ± 1  ([3+2] cycloaddition)
CSC1=[NH+]C=CC1[C]N[O-]	58 ± 1	52 ± 1  (addition)
# C#[N+][O-].CC#Cc1ccc[nH]1
CC#CC1=C[C@H]2C=NO[C@H]2N1	17 ± 1	-25 ± 1  ([3+2] cycloaddition)
Cc1cnoc1-c1ccc[nH]1	18 ± 1	-80 ± 1  ([3+2] cycloaddition)
CC#Cc1cccn1/C=N\O	26 ± 1	-31 ± 1  (addition)
# C#[N+][O-].CC(=O)c1ccc[nH]1
CC(=O)[C@]12NC=C[C@H]1C=NO2	20 ± 1	-20 ± 1  ([3+2] cycloaddition)
CC1(c2ccc[nH]2)OC=NO1	20 ± 1	-28 ± 1  ([3+2] cycloaddition)
CC(=O)C1=C[C@H]2C=NO[C@H]2N1	23 ± 1	-22 ± 1  ([3+2] cycloaddition)
CC(=O)c1cccn1/C=N\O	31 ± 1	-27 ± 1  (addition)
# C#[N+][O-].C=Cc1ccc[nH]1
C=C[C@]12NC=C[C@H]1C=NO2	18 ± 1	-23 ± 1  ([3+2] cycloaddition)
C=CC1=C[C@H]2C=NO[C@H]2N1	18 ± 1	-27 ± 1  ([3+2] cycloaddition)
# Brc1ccc[nH]1.C#[N+][O-]
BrC1=C[C@H]2ON=C[C@H]2N1	18 ± 1	-24 ± 1  ([3+2] cycloaddition)
Br[C@]12NC=C[C@H]1C=NO2	20 ± 1	-29 ± 1  ([3+2] cycloaddition)
O/N=C\n1cccc1Br	27 ± 1	-30 ± 1  (addition)
[O-][N+]1=C[C@]2(Br)C=C[C@H]1N2	31 ± 1	6 ± 1  ([4+2] cycloaddition)
# C#CCc1ccc[nH]1.C#[N+][O-]
c1c[nH]c(Cc2cnoc2)c1	13 ± 1	-79 ± 1  ([3+2] cycloaddition)
# FC(F)c1ccc[nH]1.c1ccoc1
FC(F)C1=C[C@H]2[C@@H](N1)[C@@H]1C=C[C@H]2O1	37 ± 1	10 ± 1  ([4+2] cycloaddition)
FC(F)C1=NC=C[C@H]1[C@H]1C=COC1	50 ± 1	10 ± 1  (addition)
FC(F)C1=NC=C[C@H]1[C@@H]1C=COC1	50 ± 1	12 ± 1  (addition)
FC(F)C1=C[C@H]([C@H]2C=COC2)C=N1	50 ± 1	13 ± 1  (addition)
FC(F)c1[nH]ccc1C1C=CCO1	56 ± 1	-5 ± 1  (addition)
FC(F)[C@]1([C@@H]2CC=CO2)C=CC=N1	57 ± 1	9 ± 1  (addition)
FC(F)c1cc(C2C=CCO2)c[nH]1	58 ± 1	-4 ± 1  (addition)
FC(F)=C1NC=C[C@H]1[C@@H]1CC=CO1	62 ± 1	22 ± 1  (addition)
# c1cc[nH]c1.c1ccoc1
C1=C[C@H]2[C@@H](N1)[C@@H]1C=C[C@H]2O1	37 ± 1	11 ± 1  ([4+2] cycloaddition)
C1=C[C@H]([C@H]2C=COC2)C=N1	52 ± 1	11 ± 1  (addition)
C1=C[C@H]([C@@H]2C=COC2)C=N1	53 ± 1	11 ± 1  (addition)
C1=CO[C@H]([C@H]2C=CN=C2)C1	53 ± 1	9 ± 1  (addition)
C1=CO[C@H]([C@@H]2C=CN=C2)C1	55 ± 1	9 ± 1  (addition)
C1=CC(c2ccco2)NC1	56 ± 1	3 ± 1  (addition)
C1=CC(n2cccc2)OC1	57 ± 1	-3 ± 1  (addition)
C1=CC(c2cc[nH]c2)OC1	58 ± 1	-4 ± 1  (addition)
C1=C[C@H]([C@H]2CC=CO2)N=C1	63 ± 1	5 ± 1  (addition)
C1=CC(c2ccoc2)NC1	63 ± 1	4 ± 1  (addition)
C1=COC(n2cccc2)C1	68 ± 1	-5 ± 1  (addition)
C1=CC(n2cccc2)CO1	68 ± 2	-2 ± 1  (addition)
# Fc1ccc[nH]1.c1ccoc1
F[C@]12NC=C[C@H]1[C@H]1C=C[C@@H]2O1	32 ± 1	1 ± 1  ([4+2] cycloaddition)
F[C@]12C=C[C@H](N1)[C@H]1OC=C[C@H]12	34 ± 1	2 ± 1  ([4+2] cycloaddition)
FC1=C[C@H]2[C@@H](N1)[C@@H]1C=C[C@H]2O1	34 ± 1	4 ± 1  ([4+2] cycloaddition)
FC1=C[C@H]([C@H]2C=COC2)C=N1	47 ± 1	6 ± 1  (addition)
FC1=NC=C[C@H]1[C@H]1CC=CO1	48 ± 1	1 ± 1  (addition)
FC1(c2ccco2)C=CCN1	53 ± 1	-9 ± 1  (addition)
FC1(c2ccoc2)C=CCN1	58 ± 1	-10 ± 1  (addition)
# CSc1ccc[nH]1.c1ccoc1
CS[C@]12C=C[C@H](N1)[C@@H]1OC=C[C@@H]12	34 ± 1	11 ± 1  ([4+2] cycloaddition)
CSC1=C[C@H]([C@@H]2CC=CO2)C=N1	51 ± 1	7 ± 1  (addition)
CSC1=NC=C[C@H]1[C@H]1CC=CO1	52 ± 1	4 ± 1  (addition)
CS[C@H]1C=C[C@H](c2ccco2)N1	55 ± 1	2 ± 1  (addition)
CSC1(c2ccco2)C=CCN1	58 ± 1	2 ± 1  (addition)
CSC1(c2ccoc2)C=CCN1	64 ± 1	3 ± 1  (addition)